Calculated reactions, lowest barriers found (gas phase, electronic energies; relative to separate molecules; products in contact; ±0.02 eV)

**CS(=O)(=O)CCl.[CH2-][S+](C)C**

| product | barrier (eV) | reaction energy (eV) | kind |
|---|---|---|---|
| CS(=O)([O-])=CCl.C[S+](C)C | 0.24 | -0.07 | hydrogen transfer between molecules |


**BC(CNC)OC=C**

| product | barrier (eV) | reaction energy (eV) | kind |
|---|---|---|---|
| [BH3-]C(/C=[NH+]/C)OC=C | 1.04 | 0.43 | [1,3] hydrogen shift |
| B[C@H]1CN(C)[C@@H](C)O1 | 2.20 | -0.78 |  |